Calculated reactions (gas phase, electronic energies; reactants and products apart; closed-shell steps only)

CSC(F)[CH:4]=[CH2:3].C[C:1]1=C([SH:2])C1F → CS[C@H](F)[C@H:4]([C@:1]1(C)C(=[S:2])[C@@H]1F)[CH3:3] (addition): broken S2–H5; formed C1–C4, H5–C3; activation energy 130 ± 4 kJ/mol   reaction energy -116 ± 4 kJ/mol

CSC(F)[CH:4]=[CH2:3].C[C:1]1=C(S)[CH:2]1F → CS[C@H](F)[C@H:4]([C@@:1]1(C)C(S)=[C:2]1F)[CH3:3] (addition): broken C2–H5; formed C1–C4, H5–C3; activation energy 186 ± 4 kJ/mol   reaction energy -46 ± 4 kJ/mol

CSC(F)[CH:4]=[CH2:3].FC1C([CH3:1])=[C:2]1S → CS[C@@H](F)[CH2:4][CH2:3][C@:2]1(S)C(=[CH2:1])[C@H]1F (addition): broken C1–H5; formed C2–C3, H5–C4; activation energy 191 ± 4 kJ/mol   reaction energy -92 ± 4 kJ/mol


C=CC(C)[C:1](C(=[O:3])[OH:4])=[O:2] → C=C[C@@H](C)[C@:1]1([OH:2])C(=[O:4])[O:3]1 (rearrangement): broken O4–H5; formed C1–O3, O2–H5; activation energy 152 ± 2 kJ/mol   reaction energy 118 ± 2 kJ/mol

C[CH:2](C=[CH2:1])[C:3](=O)[C:4](=O)[OH:5] → C/[CH:2]=C/[CH3:1].O=[C:4]=[O:5].[O+]#[C-:3] (fragmentation): broken C2–C3, C3–C4, O5–H6; formed C1–H6; activation energy 215 ± 2 kJ/mol   reaction energy -31 ± 2 kJ/mol

C[CH:2](C=[CH2:1])[C:3](=O)[C:4](=O)[OH:5] → C/[CH:2]=C\[CH3:1].O=[C:4]=[O:5].[O+]#[C-:3] (fragmentation): broken C2–C3, C3–C4, O5–H6; formed C1–H6; activation energy 222 ± 2 kJ/mol   reaction energy -27 ± 2 kJ/mol

C=C[CH:1](C)C(=[O:2])[C:3](O)=[O:4] → C=C/[C:1](C)=C1/[O:2][C:3]1(O)[OH:4] (rearrangement): broken C1–H5; formed O2–C3, O4–H5; activation energy 265 ± 2 kJ/mol   reaction energy 176 ± 2 kJ/mol

CC(C(=O)C(=O)[OH:3])[CH:2]=[CH2:1] → CC1C(=O)C(=O)[O:3][CH2:1][CH2:2]1 (rearrangement): broken O3–H4; formed C1–O3, C2–H4; activation energy 269 ± 2 kJ/mol   reaction energy -13 ± 2 kJ/mol

C=C[CH:1](C)C(C(=O)O)=[O:2] → C=C/[C:1](C)=C(\C(=O)O)[OH:2] ([1,3] hydrogen shift): broken C1–H3; formed O2–H3; activation energy 328 ± 2 kJ/mol   reaction energy -4 ± 2 kJ/mol


C(=[CH2:1])=[C:2]1C[SiH:3]1C[SH:4] → C([CH3:1])#[C:2]C[SiH:3]1C[S:4]1 (rearrangement): broken C2–Si3, S4–H5; formed C1–H5, Si3–S4; activation energy 108 ± 2 kJ/mol   reaction energy -150 ± 2 kJ/mol

C=C=C1[CH2:1][SiH:2]1C[SH:3] → C=C=C([CH3:1])[SiH:2]1C[S:3]1 (rearrangement): broken C1–Si2, S3–H4; formed C1–H4, Si2–S3; activation energy 149 ± 2 kJ/mol   reaction energy -155 ± 2 kJ/mol

S[CH2:4][SiH:3]1C[C:2]1=C=[CH2:1] → S/[CH:4]=[SiH:3]/C[C:2]#C[CH3:1] (rearrangement): broken C2–Si3, C4–H5; formed C1–H5; activation energy 170 ± 2 kJ/mol   reaction energy 14 ± 2 kJ/mol


CC1C[C:4](Br)=[CH:3]1.C[C:1]#C/C=[N:2]/Br → C[C@H]1C[C@:4]2(Br)[N:2](Br)C=C=[C:1](C)[C@H:3]12 ([4+2] cycloaddition): formed C1–C3, N2–C4; activation energy 113 ± 4 kJ/mol   reaction energy -57 ± 4 kJ/mol

CC1C[C:4](Br)=[CH:3]1.C[C:1]#C/[CH:2]=N/Br → C[C@H]1C[C@:4](Br)([C:1](C)=C=[C:2]=NBr)[CH2:3]1 (addition): broken C2–H5; formed C1–C4, H5–C3; activation energy 142 ± 4 kJ/mol   reaction energy -103 ± 4 kJ/mol


N#CO[CH:3]=[O:4].N[NH:1]N=[O:2] → N#CO[CH:3]([O:2]/N=[N:1]/N)[OH:4] (addition): broken N1–H5; formed O2–C3, H5–O4; activation energy 55 ± 3 kJ/mol   reaction energy -56 ± 3 kJ/mol

O=CO[C:3]#[N:2].O=NN[NH2:1] → O=CO[C:3]([NH:1]NN=O)=[NH:2] (addition): broken N1–H4; formed N1–C3, H4–N2; activation energy 193 ± 3 kJ/mol   reaction energy -116 ± 3 kJ/mol


CCOC(C)(CC)[O:1][CH2:2][CH3:3] → CCOC(C)(CC)[OH:1].[CH2:2]=[CH2:3] (loss of ethylene): broken O1–C2, C3–H4; formed O1–H4; activation energy 301 ± 2 kJ/mol   reaction energy 70 ± 2 kJ/mol

CCO[C:1](C)(CC)[O:2][CH2:3]C → CCO[CH:1](C)CC.C[CH:3]=[O:2] (loss of acetaldehyde): broken C1–O2, C3–H4; formed C1–H4; activation energy 398 ± 9 kJ/mol   reaction energy 53 ± 2 kJ/mol